Loss of methylamine: 9 computed examples (electronic energies, gas phase; products apart; closed-shell steps only; ±0.03 eV)

(reaction energy; eV)
NCC(O)/C=C/C(=O)C=O → CN.O=C/C=C/C(=O)C=O: 0.84
CN[C@@]1(O)[C@H]2CC[C@@H]1C2 → CN.O=C1[C@H]2CC[C@@H]1C2: 0.54
C#CC(/C=C(/C)S)NC → C#C/C=C/C(=C)S.CN: 0.66
CC(C)(O)C(S)CN → CC(C)(O)C=S.CN: 1.02
NCC(O)/C=C/C(=O)C1CCC1 → CN.O=C/C=C/C(=O)C1CCC1: 0.76
CNC1(O)NCC=C1N → CN.NC1=CCN=C1O: 0.30
CN[C@H](F)C[C@@H](O)F → CN.OC(F)/C=C/F: 1.43
CNC1(O)NCC=C1N → CN.Nc1cc[nH]c1O: 0.38
NC=C=C=C(O)CN → CN.NC=C=C=C=O: 0.96